[1,4] hydrogen shift, calculated barrier and reaction energy (gas phase, electronic energies; closed-shell steps only; machine-learned potential)

barrier, reaction energy in kcal/mol
NC(=C=S)OCCCl>>NC(=C\[S-])/[O+]=C/CCl  30 ± 2  +12 ± 2
NN/C=C1\CN1>>N=[NH+][CH-]C1CN1  37 ± 1  0 ± 1
C=C(Br)[C@@H]1S/C(=C\S)O[C@@H]1C>>C=C(Br)C1[SH+]/C(=C\[S-])OC1C  45 ± 1  +42 ± 1
CC/C=C(CSC)\N=N\C>>C/C=C\[C-](CSC)/[NH+]=N/C  46 ± 1  +19 ± 1
CCCC/C(N)=C/O[SiH3]>>CCCCC(N)/C=[O+]/[SiH2-]  70 ± 1  +54 ± 2
C=C1CCCN1>>CC1=[NH+][CH-]CC1  94 ± 2  +32 ± 1